Calculated reaction path (electronic energies, gas phase; ±3 kJ/mol)

C/C=C/N(CC)C(C)=C=C=O → C=C.CC/C=N\C(C)=C=C=O (loss of ethylene)

Start (Å)
C 1.33 -2.66 -1.87
C 0.75 -1.33 -1.48
C 0.18 -1.16 -0.29
N -0.43 -0.01 0.27
C -0.77 -0.18 1.69
C 0.42 0.04 2.60
C -0.59 1.18 -0.36
C -1.25 2.29 0.43
C -0.21 1.38 -1.65
C -0.22 2.33 -2.51
O -0.14 3.08 -3.41
H 2.39 -2.57 -2.09
H 1.20 -3.40 -1.08
H 0.85 -3.04 -2.77
H 0.81 -0.52 -2.19
H 0.15 -1.99 0.40
H -1.16 -1.19 1.81
H -1.58 0.50 1.94
H 1.23 -0.64 2.35
H 0.14 -0.12 3.64
H 0.80 1.06 2.50
H -1.25 3.18 -0.18
H -0.72 2.49 1.36
H -2.28 2.03 0.68

Saddle point (Å), 273 kJ/mol above the start
C 1.83 -2.30 -0.87
C 0.97 -1.10 -0.59
C -0.40 -1.24 -0.35
N -1.20 -0.23 -0.00
C -0.43 0.11 2.06
C 0.95 -0.12 1.98
C -1.17 0.98 -0.64
C -1.81 2.13 0.10
C -0.73 1.13 -1.91
C -0.71 2.04 -2.83
O -0.60 2.73 -3.78
H 2.84 -2.15 -0.47
H 1.41 -3.20 -0.42
H 1.92 -2.46 -1.94
H 1.29 -0.15 -1.00
H -0.77 -2.23 -0.10
H -1.09 -0.66 2.44
H -0.82 1.10 2.04
H 1.10 -0.68 0.76
H 1.35 -0.96 2.53
H 1.60 0.74 1.93
H -2.29 2.80 -0.60
H -1.05 2.70 0.64
H -2.54 1.77 0.82

Product (Å), 98 kJ/mol from the start
C 1.73 -1.87 -1.32
C 1.14 -0.86 -0.34
C -0.31 -1.15 -0.11
N -1.31 -0.46 -0.49
C -0.60 0.13 3.11
C 0.71 0.09 3.32
C -1.19 0.71 -1.22
C -1.52 1.94 -0.43
C -0.90 0.68 -2.53
C -0.82 1.51 -3.52
O -0.69 2.10 -4.53
H 2.80 -1.71 -1.43
H 1.59 -2.89 -0.96
H 1.26 -1.78 -2.29
H 1.26 0.15 -0.72
H -0.54 -2.07 0.43
H -1.22 -0.76 3.15
H -1.11 1.07 2.90
H 1.65 -0.93 0.62
H 1.21 -0.84 3.53
H 1.32 0.98 3.28
H -1.45 2.83 -1.05
H -0.84 2.02 0.42
H -2.53 1.86 -0.03

Changing bonds at start, saddle and product (Å; atoms numbered as listed): N4–C5 1.47, 2.23, 3.71; C6–H19 1.09, 1.35, 3.03; C2–H19 3.92, 1.42, 1.09